Computed activation energies (gas phase, no zero-point energy; from a machine-learned potential)

Start: CC(O)(CN)C(O)(F)F
* CC(O)(CN)C(=O)F.F, activation energy 44.6 ± 0.6 kcal/mol  (loss of hydrogen fluoride)
* CC1(CN)OC1(F)F.O, activation energy 60.2 ± 0.6 kcal/mol  (loss of water)
* C/C(=C/N)C(O)(F)F.O, activation energy 76.1 ± 0.6 kcal/mol  (loss of water)
* C=C(CN)C(O)(F)F.O, activation energy 78.3 ± 0.6 kcal/mol  (loss of water)
* C.NCC(=O)C(O)(F)F, activation energy 88.8 ± 0.6 kcal/mol  (loss of methane)
* CC(O)CN.O=C(F)F, activation energy 97.3 ± 0.6 kcal/mol
Start: CO[C@@](C)(S)[C@](F)(S)C(C)=O
* C/C(O)=C(\F)S.COC(C)=S, activation energy 40.2 ± 0.8 kcal/mol
* CC(=O)C(F)(S)C(C)=S.CO, activation energy 45.4 ± 0.8 kcal/mol  (loss of methanol)
* COC(C)(S)C(=S)C(C)=O.F, activation energy 50.7 ± 0.8 kcal/mol  (loss of hydrogen fluoride)
* C/C(O)=C(\F)S.C=C(S)OC, activation energy 57.4 ± 0.8 kcal/mol
* C.COC(C)(S)C(F)=S.[C-]#[O+], activation energy 71.5 ± 0.8 kcal/mol
* C.CO[C@@]1(C)SC(=O)[C@@]1(F)S, activation energy 74.8 ± 0.8 kcal/mol  (loss of methane)
* CC=O.COC(C)(S)C(F)=S, activation energy 82.7 ± 0.8 kcal/mol  (loss of acetaldehyde)
Start: N#CC1=C(N=S)C1
* C=C(C#N)C#[N+][S-], activation energy 9.3 ± 2.1 kcal/mol  (ring opening)
* N#CC1=CC/1=N\S, activation energy 38.3 ± 2.1 kcal/mol  ([1,5] hydrogen shift)
Start: CC1=C=CO[C@@H](O)[C@H]1C
* C#C/C(C)=C\C.O=CO, activation energy 32.6 ± 0.4 kcal/mol  (retro-[4+2] cycloaddition)
* C/C=C\O.CC#CC=O, activation energy 37.9 ± 0.4 kcal/mol  (retro-[4+2] cycloaddition)
* CC(=C=CO)C(C)C=O, activation energy 42.9 ± 0.4 kcal/mol
* C=CC(O)OCC#CC, activation energy 49.5 ± 2.0 kcal/mol